Computed reactions and their energies (gas phase, no zero-point energy; reactants and products apart; closed-shell steps only)

reactant: C/[N:1]=[C:2]1\CC1N.CC(C)[CH2:3]N=[S:4]
product: CC(C)/[CH:3]=N/[S:4][N:1](C)[C@H:2]1C[C@H]1N
bonds: broken C3-H5; formed N1-S4, C2-H5
reaction energy: -44.4 ± 2.2 kcal/mol

reactant: C/N=C1\CC1N.CC(C)[CH2:1]N=[S:2]
product: C/N=C1\CC1N.CC(C)/[CH:1]=N/[SH:2]
bonds: broken C1-H3; formed S2-H3
reaction energy: -17.5 ± 2.2 kcal/mol

* * *

reactant: CC1(C)CC[PH:1][CH2:2][O:3]1
product: CC(C)(CC[P:1]=[CH2:2])[OH:3]
bonds: broken P1-H4, C2-O3; formed O3-H4
reaction energy: 10.5 ± 0.6 kcal/mol

reactant: CC1(C)CC[PH:1][CH2:2][O:3]1
product: CC1(C)CC[PH:1](=[CH2:2])[O:3]1
bonds: broken C2-O3; formed P1-O3
reaction energy: 3.0 ± 0.6 kcal/mol

reactant: C[C:1]1([CH3:2])CCPC[O:3]1
product: C[C:1](CCPC[OH:3])=[CH2:2]
bonds: broken C1-O3, C2-H4; formed O3-H4
reaction energy: 16.7 ± 0.6 kcal/mol

reactant: C[C:1]1(C)[CH2:2]CPC[O:3]1
product: C[C:1](C)=[CH:2]CPC[OH:3]
bonds: broken C1-O3, C2-H4; formed O3-H4
reaction energy: 13.1 ± 0.6 kcal/mol

reactant: CC1(C)OC[PH:3][CH2:2][CH2:1]1
product: CC(C)(OC[P:3]=[CH2:2])[CH3:1]
bonds: broken C1-C2, P3-H4; formed C1-H4
reaction energy: 22.4 ± 0.6 kcal/mol

* * *

reactant: C[C@@:2](O)(C=[CH2:1])[C@@H:3](COCCl)[OH:4]
product: C/[C:2](O)=C/[CH3:1].ClCOC[CH:3]=[O:4]
bonds: broken C2-C3, O4-H5; formed C1-H5
reaction energy: 13.8 ± 0.8 kcal/mol

reactant: C=C[C@@](C)(O)[C@H:1]([OH:2])[CH2:3]OCCl
product: C=CC(C)(O)/[CH:1]=[CH:3]/OCCl.[OH2:2]
bonds: broken C1-O2, C3-H4; formed O2-H4
reaction energy: 16.8 ± 0.8 kcal/mol

reactant: C=[CH:1][C@:2](C)([C@H](O)COCCl)[OH:3]
product: C=[CH2:1].C[C:2](C(O)COCCl)=[O:3]
bonds: broken C1-C2, O3-H4; formed C1-H4
reaction energy: 12.0 ± 0.8 kcal/mol

reactant: C=C[C@@:1]([C@H](O)COCCl)([CH3:2])[OH:3]
product: C=C[C:1](C(O)COCCl)=[O:3].[CH4:2]
bonds: broken C1-C2, O3-H4; formed C2-H4
reaction energy: 8.1 ± 0.8 kcal/mol

* * *

reactant: C1OP[CH:2]=[CH:1]1.CN/[CH:3]=C(\C)[NH2:4]
product: CN[C@H:3](C(C)=[NH:4])[C@@H:1]1COP[CH2:2]1
bonds: broken N4-H5; formed C1-C3, C2-H5
reaction energy: -28.8 ± 0.8 kcal/mol

reactant: C1OP[CH:2]=[CH:1]1.CN/[CH:3]=C(/N)[CH3:4]
product: CN[C@H:3](C(N)=[CH2:4])[C@@H:1]1COP[CH2:2]1
bonds: broken C4-H5; formed C1-C3, C2-H5
reaction energy: -26.2 ± 0.8 kcal/mol

reactant: C/C(N)=C\[NH:3]C.C1OP[CH:2]=[CH:1]1
product: C/C(N)=C\[N:3](C)[CH:2]1POC[CH2:1]1
bonds: broken N3-H4; formed C1-H4, C2-N3
reaction energy: -20.0 ± 0.8 kcal/mol

reactant: C1=[CH:1]POC1.CN/[CH:2]=[C:3](\C)N
product: CN[CH2:2][C:3](C)(N)[C:1]1=CCOP1
bonds: broken C1-H4; formed C1-C3, H4-C2
reaction energy: -24.5 ± 0.8 kcal/mol

* * *

reactant: C[N:1]1[O:2][C:3](=O)[O:4]1
product: C[N:1]=[O:2].O=[C:3]=[O:4]
bonds: broken N1-O4, O2-C3
reaction energy: -30.7 ± 0.4 kcal/mol

* * *

reactant: CCN/C(=C/C=[NH:1])[CH:2](C)CF
product: CCNC(/C=C\[NH2:1])=[C:2](\C)CF
bonds: broken C2-H3; formed N1-H3
reaction energy: 2.7 ± 0.8 kcal/mol

reactant: CC(CF)/C([NH:3][CH2:2][CH3:1])=[CH:4]\C=N
product: CC(CF)C(=[NH:3])[CH2:4]C=N.[CH2:1]=[CH2:2]
bonds: broken C1-H5, C2-N3; formed C4-H5
reaction energy: 23.9 ± 0.8 kcal/mol

reactant: CCN/C(=C/C=[NH:1])[CH:2](CF)[CH3:3]
product: CCNC(/C=C\[NH:1][CH3:3])=[CH:2]\CF
bonds: broken C2-C3; formed N1-C3
reaction energy: 11.5 ± 0.8 kcal/mol

reactant: CCN/[C:1](=C/C=[NH:2])C(CF)[CH3:3]
product: CCN[C@@H:1]1C=C[NH:2][CH2:3][C@@H]1CF
bonds: broken C3-H4; formed C1-H4, N2-C3
reaction energy: -2.8 ± 0.8 kcal/mol

reactant: CC(CF)/C([NH:2]C[CH3:1])=[CH:3]\C=N
product: CC(CF)/C(=[N:2]/C[CH3:1])[CH2:3]C=N
bonds: broken C1-H4, N2-H5; formed C1-H5, C3-H4
reaction energy: 3.4 ± 0.8 kcal/mol

* * *

reactant: CS[C:3]1=[C:4](C)N1.S=CC1=[CH:1][S:2]1
product: CS[C:3]12N[C:4]1(C)[S+:2]1/C(=C/[S-])[CH:1]12
bonds: formed C1-C3, S2-C4
reaction energy: -51.3 ± 0.8 kcal/mol

reactant: C(C1=[CH:2]S1)=[S:1].CSC1=[C:3](C)[NH:4]1
product: CSC1=[N:4][C@@:3]1(C)[C@@H:2]1S/C1=C/[SH:1]
bonds: broken N4-H5; formed S1-H5, C2-C3
reaction energy: -83.9 ± 0.8 kcal/mol

* * *

reactant: CC1(CCl)C[CH2:3][N:2]([CH3:1])C1(C)C
product: CC(CCl)(C[CH3:3])C(C)(C)[N:2]=[CH2:1]
bonds: broken C1-H4, N2-C3; formed C3-H4
reaction energy: 14.6 ± 0.8 kcal/mol

reactant: CN1CC[C:1](C)([CH2:2]Cl)[C:3]1(C)[CH3:4]
product: CN1CC[C:1](C)([CH3:4])[C:3]1(C)[CH2:2]Cl
bonds: broken C1-C2, C3-C4; formed C1-C4, C2-C3
reaction energy: 2.2 ± 0.8 kcal/mol